Reactions found by calculation (electronic energies, gas phase; products apart; from a machine-learned potential)

reactant: CP1CC[C@H]1[C@H:2]([CH3:1])[Cl:3]
product: CP1CCC1[CH:2]=[CH2:1].[ClH:3]
bonds: broken C1-H4, C2-Cl3; formed Cl3-H4
barrier: 2.30 ± 0.02 eV
reaction energy: +0.95 ± 0.02 eV

reactant: CP1CC[C@H:3]1[C@H:1](C)[Cl:2]
product: CP1CC/[C:3]1=[CH:1]\C.[ClH:2]
bonds: broken C1-Cl2, C3-H4; formed Cl2-H4
barrier: 2.43 ± 0.02 eV
reaction energy: +0.87 ± 0.02 eV

reactant: C[C@H:1](Cl)[C@@H:2]1CC[P:3]1C
product: C/[C:1](Cl)=[CH:2]\CC[PH:3]C
bonds: broken C1-H4, C2-P3; formed P3-H4
barrier: 2.50 ± 0.09 eV
reaction energy: +0.34 ± 0.02 eV

---

reactant: NCC/C(C#[CH:1])=C(\Cl)[SH:2]
product: NCCC(=C=[CH2:1])C(Cl)=[S:2]
bonds: broken S2-H3; formed C1-H3
barrier: 1.35 ± 0.03 eV
reaction energy: -0.25 ± 0.03 eV